Addition: 10 computed examples (gas phase, electronic energies; relative to separate molecules; closed-shell steps only)

barrier, reaction energy in eV
CCNC1=CC1.N#CCC=N → CC/N=C1/C[C@H]1[C@H](N)CC#N: 1.22 ± 0.03, -1.64 ± 0.03
CC1C=NC=N1.N=CC(O)F → Cc1cn([C@H](N)[C@@H](O)F)cn1: 0.76 ± 0.03, -1.61 ± 0.03
BCN(C)O.CNCC(N)=S → BCN(C)OC(N)(S)CNC: 1.58 ± 0.03, 0.08 ± 0.03
BO.O=C(CCF)OO → OBOC(CCF)OO: 0.74 ± 0.03, -1.64 ± 0.03
C1=CCC=C1.CC(=O)OO → CC(O)(OO)C1C=CC=C1: 1.73 ± 0.02, 0.02 ± 0.02
C=CC(=C)OC.O=C(C[SiH3])OO → CO/C(C)=C/C[SiH2]CC(=O)OO: 1.48 ± 0.04, -1.35 ± 0.04
CC(=O)OO.[N-]=[N+]=N → CC(OO)ON=[N+]=[N-]: 3.26 ± 0.03, 2.20 ± 0.02
CS(=O)CC(=O)OO.O=COO → CS(O)(CC(=O)OO)OOC=O: 0.80 ± 0.04, 0.60 ± 0.04
CCO/C=N/C.CS/C(P)=C/F → CCO[C@H](NC)[C@H](F)C(=P)SC: 0.99 ± 0.04, -0.58 ± 0.04
CC(=O)OO.c1c[nH]cn1 → CC(=O)OOC1C=NCN1: 2.33 ± 0.03, 0.42 ± 0.03